Calculated relative energies of isomers, kcal/mol (gas phase, electronic energies; best shapes found; ±0.6 kcal/mol)

| isomer | energy |
|---|---|
| CC[C@H]1C=C(C)[C@@H](N)O1 | 0.0 |
| CCC(O)/C=C(/C)C=N | 10.8 |
| CC[C@@H]1O[C@]2(N)[C@H]1[C@H]2C | 31.1 |

| isomer | energy |
|---|---|
| O=C1CCCC1CCS | 0.0 |
| OC1=CCCC1CCS | 12.2 |
| C1C[C@H]2CCSO[C@H]2C1 | 12.4 |
| CCCC(=C=O)CCS | 23.6 |
| O=CCC/C=C/CCS | 23.7 |
| O=C=CCCCCCS | 24.5 |

| isomer | energy |
|---|---|
| O=C(F)N=C1NCN1 | 0.0 |
| O/C(F)=N\C1N=CN1 | 23.7 |
| [O-]/C(F)=N\[N+]1=CNC1 | 46.9 |
| O=C(F)N1C=[NH+]C[N-]1 | 50.3 |
| O=C(F)NCN1C=N1 | 50.5 |
| O=C(F)N1C2NCN21 | 58.4 |

| isomer | energy |
|---|---|
| CS/C(C)=C(\C)C=P | 0.0 |
| CS/C(C)=C(/C)C=P | 0.9 |
| C=C(SC)/C(C)=C\P | 4.1 |
| CS[C@H]1C[C@]1(C)C=P | 11.8 |

| isomer | energy |
|---|---|
| C=C1CCC(NN)C1=C | 0.0 |
| C=C(/C=N/N)C(=C)CC | 3.2 |
| C=CC(=C)CC/C=N/N | 4.6 |
| C=C1[C@H]2CC[C@]1(C)N2N | 14.4 |

| isomer | energy |
|---|---|
| C=CCC(S)C#N | 0.0 |
| C=C(C)C(=N)C=S | 9.5 |
| C=C1CC(S)C1=N | 16.0 |
| CC(=C=N)CC=S | 20.3 |

| isomer | energy |
|---|---|
| CC(N)CCC(=O)Cl | 0.0 |
| CC(=N)CCC(O)Cl | 5.3 |
| CN[C@H]1CC[C@@H](Cl)O1 | 14.5 |
| C[C@H]1CC[C@@H](Cl)ON1 | 38.6 |
| CC1CCC(Cl)[NH+]1[O-] | 54.3 |
| CC(C/C=C\Cl)NO | 56.2 |
| C=CCCC(Cl)ON | 57.8 |

| isomer | energy |
|---|---|
| C=C/C(N)=C(/O)C(=O)S | 0.0 |
| N/C(=C(\O)C=O)C1CS1 | 2.9 |
| N/C(=C\CS)C(O)=C=O | 26.5 |
| N[C@H](C(O)=C=O)[C@@H]1CS1 | 29.0 |

| isomer | energy |
|---|---|
| CC1=CCC(N=C=O)C(=O)C1 | 0.0 |
| C=C1[C@H]2NC(=O)[C@]1(C)CC2=O | 5.1 |
| C=CC1(C)CC(=O)C=NC1=O | 22.8 |
| C=C[C@]12CC(=O)C=N[C@@]1(O)C2 | 44.1 |
| C=C[C@]1(C)[C@H]2C(=O)C=N[C@]21O | 45.3 |
| C[C@]12CC(=O)[C@@H]3N=C1OC[C@@H]32 | 80.5 |

| isomer | energy |
|---|---|
| N=C1CCC2=NCOC12 | 0.0 |
| C=NC1CCC(=N)C1=O | 0.1 |
| C=NC([C]O)CCC#N | 51.3 |